Computed reactions, easiest found (gas phase, no zero-point energy; products apart; machine-learned potential)

reaction, barrier, reaction energy (eV)
CC1(CBr)C=CNCO1 >> C/C(=C/C=N)CBr.C=O  1.76 ± 0.03  +1.15 ± 0.03
CC1(CBr)C=CNCO1 >> C/C(=C\C=N)CBr.C=O  1.93 ± 0.03  +1.14 ± 0.03
CC1(CBr)C=CNCO1 >> CC1(Br)C=CNCOC1  2.28 ± 0.03  +0.15 ± 0.03
CC1(CBr)C=CNCO1 >> C=N/C=C\C(C)(O)CBr  2.83 ± 0.03  +0.41 ± 0.03
CC1(CBr)C=CNCO1 >> CBr.CC1=CC=NCO1  3.12 ± 0.03  +0.61 ± 0.03
CC1(CBr)C=CNCO1 >> BrCC1=CC=NCO1.C  3.60 ± 0.03  +0.58 ± 0.03
CCN1OCCC1=N >> C=C.NC1=NOCC1  2.33 ± 0.02  +0.71 ± 0.02
CCN1OCCC1=N >> C/C=N/C(=N)CCO  2.66 ± 0.02  -1.13 ± 0.02
CCN1OCCC1=N >> CCN1OCC=C1N  3.19 ± 0.02  +0.38 ± 0.02
CC1=NC1(O)CN >> CC(=N)C(=O)CN  1.48 ± 0.09  -1.13 ± 0.02
CC1=NC1(O)CN >> C[C]/N=C(\O)CN  1.86 ± 0.02  +0.87 ± 0.02
CC1=NC1(O)CN >> C[C@]12NC[C@@]1(O)N2  2.69 ± 0.02  +0.47 ± 0.02
CC1=NC1(O)CN >> N=C1CC1(O)CN  3.46 ± 0.09  +0.44 ± 0.02
CC1=NC1(O)CN >> CC1=NC1=O.CN  4.06 ± 0.02  +0.85 ± 0.02